Lowest calculated barriers found (gas phase, no zero-point energy; relative to separate molecules; machine-learned potential, ±0.6 kcal/mol)

**B[C@@H](C)[C@@H](N)O.Cl/C=N/Cl**
* CC1[BH2-][NH+](C(Cl)NCl)C1O, activation energy 41.6 kcal/mol, energy change -26.6 kcal/mol
**C#[N+][O-].COOCN**
* COOCN/C=N\O, activation energy 20.4 kcal/mol, energy change -29.2 kcal/mol  (addition)